Calculated reaction energies (electronic energies, gas phase; reactants and products apart; closed-shell steps only)

Reactions of N#Cc1ccc(CC(=O)CO)cc1
→ N#CC1=CCC2(C=C1)CC(=O)CO2: ΔE = 25.6 ± 0.9 kcal/mol
→ N#CC1=C[C@@H]2OCC(=O)C[C@H]2C=C1: ΔE = 27.2 ± 0.9 kcal/mol
→ N#CC1=CC/C(=C\C(=O)CO)C=C1: ΔE = 25.3 ± 0.9 kcal/mol  (hydrogen shift)
→ C=O.N#Cc1ccc(CC=O)cc1: ΔE = 26.6 ± 0.9 kcal/mol  (loss of formaldehyde)


Reactions of NC(=O)C(O)C(=O)CC=O
→ NC1=C(O)C(=O)CC(O)O1: ΔE = 5.8 ± 0.7 kcal/mol
→ NC(=O)[C@@H]1O[C@H](O)CC1=O: ΔE = -4.3 ± 0.7 kcal/mol
→ N=C(O)C(O)C(=O)CC=O: ΔE = 15.8 ± 0.7 kcal/mol  ([1,3] hydrogen shift)
→ N/C(O)=C(\O)C(=O)CC=O: ΔE = 10.6 ± 0.7 kcal/mol  ([1,3] hydrogen shift)
→ NC(=O)C(O)/C(O)=C/C=O: ΔE = 0.6 ± 0.7 kcal/mol  ([1,3] hydrogen shift)
→ NC(=O)C=O.O=CCC=O: ΔE = 28.1 ± 0.7 kcal/mol


Reactions of C=CN(C)N=C.CCOPO
→ C=NN(C)C(C)P(O)OCC: ΔE = -29.5 ± 0.8 kcal/mol  (addition)
→ C=NN(C)CCP(O)OCC: ΔE = -29.7 ± 0.8 kcal/mol  (addition)


Reactions of CC(=O)C(O)C1CCC1
→ C.O=CC1CCC1.[C-]#[O+]: ΔE = 20.1 ± 0.4 kcal/mol
→ C=C(O)C(O)C1CCC1: ΔE = 14.2 ± 0.4 kcal/mol  ([1,3] hydrogen shift)
→ CC(=O)C=C1CCC1.O: ΔE = 13.3 ± 0.4 kcal/mol  (loss of water)
→ C1CCC1.CC(=O)C=O: ΔE = 23.4 ± 0.4 kcal/mol


Reactions of CCC(Cl)/C(Br)=C\F
→ C=C.FC/C(Br)=C/Cl: ΔE = 28.4 ± 0.6 kcal/mol  (loss of ethylene)
→ C=C.FC/C(Br)=C\Cl: ΔE = 29.8 ± 0.6 kcal/mol  (loss of ethylene)


Reactions of CC(=O)CC(=O)C(O)C#N
→ C[C@@]1(O)CC(=O)[C@@H](C#N)O1: ΔE = -3.5 ± 0.7 kcal/mol
→ CC(=O)CC(O)(C#N)C=O: ΔE = 3.2 ± 0.7 kcal/mol
→ C=C1C[C@@](O)([C@H](O)C#N)O1: ΔE = 23.2 ± 0.7 kcal/mol
→ CC(=O)/C=C(\O)C(O)C#N: ΔE = -0.9 ± 0.7 kcal/mol  ([1,3] hydrogen shift)
→ CC(=O)C/C(O)=C(\O)C#N: ΔE = 4.9 ± 0.7 kcal/mol  ([1,3] hydrogen shift)
→ CC(=O)C=C=O.N=C=CO: ΔE = 52.3 ± 0.7 kcal/mol
→ C=C(O)CC(=O)C(O)C#N: ΔE = 11.8 ± 0.7 kcal/mol  ([1,3] hydrogen shift)
→ CC(=O)CC(=O)C=O.[C-]#[NH+]: ΔE = 35.1 ± 0.7 kcal/mol


Reactions of C#CCN(C)P.CC1(C)OBS1
→ CN(P)CC1=CBOC(C)(C)S1: ΔE = -39.3 ± 0.8 kcal/mol


Reactions of C#CC(O)C(=O)Cc1ccco1
→ OC1=C=COC1Cc1ccco1: ΔE = 19.6 ± 0.5 kcal/mol
→ O=C1C[C@@H]2OC=C[C@H]2C=C=C1O: ΔE = 11.9 ± 0.5 kcal/mol
→ C#C[C@@H]1O[C@@]2(CC=CO2)CC1=O: ΔE = 3.3 ± 0.5 kcal/mol
→ O=C1CC2(C=C=C1O)CC=CO2: ΔE = 12.0 ± 0.5 kcal/mol
→ C#CC=O.O=CCc1ccco1: ΔE = 22.1 ± 0.5 kcal/mol


Reactions of C=C(C)OC(C)(C)C#CCO
→ CC(=O)CC(=C=C(C)C)CO: ΔE = -25.6 ± 0.5 kcal/mol  ([3,3] sigmatropic shift)
→ C=C(C)C#CCO.CC(C)=O: ΔE = 0.7 ± 0.4 kcal/mol  (loss of acetone)
→ C=C(C)O.CC(C)=C=C=CO: ΔE = 14.8 ± 0.5 kcal/mol


Reactions of C=C(CO)C(=O)C(=O)C(=O)O
→ C=C(CO)C(O)=C=O.O=C=O: ΔE = 5.0 ± 0.4 kcal/mol  (loss of carbon dioxide)
→ C=C(CO)C(=O)C1(O)OC1=O: ΔE = 21.4 ± 0.4 kcal/mol
→ C=C(CO)C1(O)OC(=O)C1=O: ΔE = 9.8 ± 0.5 kcal/mol
→ C=C=C(O)C(=O)C(=O)O.C=O: ΔE = 36.2 ± 0.5 kcal/mol  (loss of formaldehyde)
→ CC1(CO)OC(=O)C(=O)C1=O: ΔE = -5.7 ± 0.4 kcal/mol
→ O=C1OCC(CO)C(=O)C1=O: ΔE = -0.6 ± 0.4 kcal/mol
→ C=C(CO)C(=O)C=O.O=C=O: ΔE = -10.8 ± 0.5 kcal/mol  (loss of carbon dioxide)
→ C=CC(=O)C(=O)C(=O)O.C=O: ΔE = 20.4 ± 0.4 kcal/mol  (loss of formaldehyde)


Reactions of O=C=C=NC(Br)Br
→ O=C=C(Br)/N=C/Br: ΔE = -25.2 ± 0.5 kcal/mol  ([1,3] shift of a group)
→ O=C=C1C(Br)N1Br: ΔE = 18.2 ± 0.5 kcal/mol


Reactions of O=C(CB(O)O)C(O)c1ccccc1
→ O=CC1(C(=O)CB(O)O)C=CC=CC1: ΔE = 26.2 ± 1.0 kcal/mol
→ O=CC(=O)CB(O)O.c1ccccc1: ΔE = 21.9 ± 1.0 kcal/mol
→ OB(O)/C=C1\O[C@@H]2C=CC=C[C@H]2[C@@H]1O: ΔE = 37.0 ± 1.0 kcal/mol